Computed reactions and their energies (gas phase, no zero-point energy; relative to separate molecules; from a machine-learned potential, ±3 kJ/mol)

C/N=C(\F)CF.C=C1CC1=S

| product | reaction energy (kJ/mol) | kind |
|---|---|---|
| C=N[C@@](F)(CF)C[C@@H]1CC1=S | -131 | addition |
| CN1SC2=C(C2)CC1(F)CF | -47 | [4+2] cycloaddition |
| C=N[C@@](F)(CF)[C@@]1(C)CC1=S | -134 | addition |